Retro-[4+2] cycloaddition, calculated reaction energy (gas phase, electronic energies; products apart; closed-shell steps only; from a machine-learned potential, ±0.6 kcal/mol)

(reaction energy; kcal/mol)
C[SiH2]C1C=COC(=O)C1 | C=C=O.C[SiH2]/C=C/C=O | 42.3
CC1=C(C)CC(C)OC1 | C=C(C)C(=C)C.CC=O | 24.7
N[C@H]1OC(=S)[C@H]2C(O)=C21 | N/C=C1C=C/1O.O=C=S | -5.6
CSC1=CN(C)C=CS1 | C#CSC.C/N=C/C=S | 52.5
CCC1=C(Br)CCN(C)O1 | C=C(Br)C(=O)CC.C=NC | -5.2
CSC1=CN(C)C=CS1 | C#C.C/N=C/C(=S)SC | 42.8
NCC1=CCCC(=O)S1 | C=C=O.C=CC(=S)CN | 48.1
SC1=CSCNO1 | C=N.O=C(S)C=S | -11.1
CC1(C)CC(Br)=NCC1N | C=NC(=C)Br.CC(C)=CN | 50.8
CCN1CSC=C(S)C1 | C=C(S)C=S.C=NCC | 32.5